FC(F)CN=C=S with 4 partners: lowest calculated barriers found (gas phase, no zero-point energy; relative to separate molecules; ±0.7 kcal/mol)

barrier and reaction energy in kcal/mol
hydrogen chloride → FC(F)CNC(=S)Cl   25.9   -10.2
dimethylamine → C[NH+](C)/C([S-])=N/CC(F)F   5.2   -7.0
phenol → OC1=C[C@@H]2C=C[C@H]1S/C2=N\CC(F)F   38.9   14.8
hydrogen cyanide → N=CC(=S)/N=C/C(F)F   46.9   8.4